Easiest reactions found, calculated (gas phase, no zero-point energy; products apart; closed-shell steps only)

product, barrier, reaction energy (kJ/mol)

From O=C(O)C1=C(F)N(CO)C1
C=C(C(=O)O)/C(F)=N/CO	116 ± 3	-71 ± 3
C=O.O=C(O)C1CN=C1F	171 ± 3	48 ± 3
C=O.O=C(O)C1=C(F)NC1	217 ± 3	76 ± 3
[O-]/C(O)=C1\C/[N+](=C\O)C1F	309 ± 3	119 ± 3

From CCCC(CC)(CN)OC
C=C.CCC(C)(CN)OC	491 ± 3	101 ± 3

From C=CC(C)(/C=C/C)C(=C)C
C=C[C@]1(C)C(=C)C[C@@H]1CC	265 ± 9	10 ± 2
C=C1CCCC1(C)/C=C/C	291 ± 9	-72 ± 2

From C/C=C1\C=NC(C)C1
CCC1=CN=C(C)C1	309 ± 2	-15 ± 2
C/C=N/C=C1\CC1C	314 ± 3	153 ± 2
C=C/N=C\C(=C)CC	319 ± 2	103 ± 2

From CN1CC12C(=C=O)SN2C
C=NCC1=C(C=O)SN1C	107 ± 3	-118 ± 3
CN1CC([O-])=C2[S+]3N(C)C213	156 ± 3	-133 ± 3
C/N=C1/CN1C.O=C=C=S	175 ± 3	125 ± 9

From C#CC(C)(C)C(Cl)ON
C=C1C(C)(C)C1(Cl)ON	325 ± 9	31 ± 3

From C[C@H]1C[C@H]1[C@@H](S)C(=O)F
CC(C)[C@H]1S[C@H]1C(=O)F	240 ± 3	-47 ± 3
C[C@H]1C[C@H]1C(S)=C=O.F	241 ± 3	116 ± 3
C[C@H]1CC[C@H](C(=O)F)S1	291 ± 3	-114 ± 3
C=C(C)CC(S)C(=O)F	293 ± 9	-32 ± 3
C=C(CC)C(S)C(=O)F	312 ± 9	-24 ± 3
CCC/C=C(/S)C(=O)F	324 ± 9	-30 ± 3
O[C@@]1(F)C[C@H]2C[C@H]2[C@H]1S	337 ± 3	1 ± 3

From C#C[SiH2]C(O)P
C#C[SiH2]C=P.O	206 ± 2	24 ± 2
C=C=[SiH2].O=CP	219 ± 2	176 ± 2
OC1[SiH2]C=CP1	242 ± 9	-109 ± 2
C#C[SiH2]C=O.P	243 ± 2	86 ± 2
C=C1OC(P)[SiH2]1	317 ± 2	-3 ± 2

From O/C=C/C#CCCNCl
C=C=C/C=C/O.C=NCl	195 ± 3	81 ± 3
Cl.N=CCC#C/C=C/O	250 ± 9	-48 ± 3
O=CCC#CCCNCl	253 ± 3	-17 ± 3
OCC=C=C=CCNCl	323 ± 3	65 ± 3
OC1CC#CCCN1Cl	331 ± 3	55 ± 3
O/C=C/C=C1\CCN1Cl	350 ± 3	-38 ± 3

From N=C1CON[C@]12C[C@H](N)O2
C=C1NOCC1=N.NC=O	182 ± 3	-6 ± 3

From CCC1(S)CCON1
CCC1([S-])CCO[NH2+]1	115 ± 2	81 ± 2
CCC1=NOCC1.S	162 ± 2	18 ± 2
CCONC(=S)CC	294 ± 2	4 ± 2

From C=C1S[C@H](O)C[C@H](N)C1=O
CC(=S)C(=O)C(N)CC=O	165 ± 3	19 ± 3
C=C(S)C(=O)C(N)CC=O	206 ± 3	34 ± 3
C=C(S)C(=O)C(N)/C=C\O	270 ± 3	73 ± 3
CC(=S)C(=O)C(N)/C=C\O	271 ± 3	58 ± 3
C=CS[C@H]1C[C@H](N)C(=O)O1	292 ± 3	-22 ± 3
C=C=C(O)C(N)CC(O)=S	296 ± 9	103 ± 3
C=C(C=O)SC(O)/C=C/N	316 ± 3	76 ± 3